Calculated relative energies of isomers, kcal/mol (electronic energies, gas phase; best shapes found; machine-learned potential, ±0.4 kcal/mol)

O=C(Cl)COC1COCN1  0.0
O/C(Cl)=C/OC1COCN1  20.0
C=NC(CO)O/C=C(/O)Cl  28.2

CCc1cc(=O)cco1  0.0
OC1=CC2(CC2)OC=C1  35.5
C#CC(=O)CC(=O)CC  36.6
CCC1=CC(O)=C=CO1  45.0